Calculated reaction energies (gas phase, electronic energies; products apart; ±0.5 kcal/mol)

# S/C=C\c1ccccc1
  S=C/C=C1/C=CC=CC1   ΔE 24.2 kcal/mol
  S=C/C=C1\C=CC=CC1   ΔE 25.4 kcal/mol
  S=CCc1ccccc1   ΔE 1.3 kcal/mol
  S=C[C@@H]1C2=CC=CC[C@@H]21   ΔE 63.3 kcal/mol


# N#Cc1ccc(/C=C\S)cc1
  N#CC1=CC/C(=C\C=S)C=C1   ΔE 25.3 kcal/mol


# CS(=O)(=O)/C=C\S
  CS(=O)(=O)CC=S   ΔE -0.8 kcal/mol
  C=S(=O)(O)/C=C\S   ΔE 47.2 kcal/mol
  CS(=O)(O)=C=CS   ΔE 54.4 kcal/mol
  CS/C=C\S(=O)O   ΔE 8.6 kcal/mol


# CP(C)/C=C\S
  C[PH](C)=CC=S   ΔE 6.4 kcal/mol
  C.C/P=C/C=S   ΔE 19.9 kcal/mol
  CP(C)CC=S   ΔE -1.0 kcal/mol
  CP(C)#CCS   ΔE 51.5 kcal/mol


# C#CC/C=C/S
  C=C1CC1C=S   ΔE 0.8 kcal/mol
  C#CCCC=S   ΔE -0.8 kcal/mol
  SC1C=CC=C1   ΔE -32.7 kcal/mol
  C#CS.C=C=C   ΔE 38.5 kcal/mol


# CC#C/C=C\S
  CC=C=CC=S   ΔE 1.1 kcal/mol
  C=C=C=CCS   ΔE 15.8 kcal/mol